Easiest reactions found, calculated (electronic energies, gas phase; products apart; closed-shell steps only; machine-learned potential)

CC1=C([C]O)C1SC(C)C
→ CC(=C=C=O)CSC(C)C: barrier 30.3 ± 0.7 kcal/mol, energy change -63.2 ± 0.7 kcal/mol
→ CC(C)S[C@@H]1C(=C=O)[C@@H]1C: barrier 39.3 ± 0.7 kcal/mol, energy change -59.9 ± 0.7 kcal/mol  ([1,4] hydrogen shift)

C/C=C/C(=S)CC(C)=N
→ C/C=C/C(S)=C/C(C)=N: barrier 63.8 ± 0.6 kcal/mol, energy change -0.9 ± 0.6 kcal/mol
→ CC/C=C1/SC1C(C)=N: barrier 66.6 ± 2.1 kcal/mol, energy change 11.3 ± 0.6 kcal/mol
→ CC1=CC(=S)CC(C)N1: barrier 75.0 ± 0.6 kcal/mol, energy change -21.2 ± 0.6 kcal/mol
→ CCC1N=C(C)CC1=S: barrier 84.6 ± 0.7 kcal/mol, energy change -12.8 ± 0.6 kcal/mol
→ C.C/C=C/C(=S)CC#N: barrier 100.6 ± 0.7 kcal/mol, energy change 7.2 ± 0.6 kcal/mol  (loss of methane)

C=C[C@@H](N)C(=S)[C@H](C)N
→ C=CC(=N)[C@@H](S)[C@H](C)N: barrier 30.9 ± 0.6 kcal/mol, energy change -5.1 ± 0.6 kcal/mol
→ CC(N)C(=S)C1(N)CC1: barrier 52.4 ± 0.6 kcal/mol, energy change 1.7 ± 0.6 kcal/mol
→ C=CC(N)/C(S)=C(/C)N: barrier 56.6 ± 0.6 kcal/mol, energy change -3.5 ± 0.6 kcal/mol  ([1,3] hydrogen shift)
→ C[C@@H]1NCC[C@@H](N)C1=S: barrier 60.2 ± 0.6 kcal/mol, energy change -14.3 ± 0.6 kcal/mol
→ C[C@H](N)C(=S)[C@@H]1N[C@@H]1C: barrier 79.0 ± 0.6 kcal/mol, energy change 5.9 ± 0.6 kcal/mol

CC=C=CNC
→ C/C=C/C=N/C: barrier 48.9 ± 0.4 kcal/mol, energy change -21.1 ± 0.4 kcal/mol  ([1,3] hydrogen shift)
→ C#CCC.C=N: barrier 52.0 ± 0.4 kcal/mol, energy change 19.3 ± 0.4 kcal/mol
→ C=C/[C-]=C\[NH2+]C: barrier 62.8 ± 0.4 kcal/mol, energy change 50.8 ± 0.4 kcal/mol  ([1,5] hydrogen shift)
→ C.C#C/C=N/C: barrier 85.0 ± 0.4 kcal/mol, energy change 18.4 ± 0.4 kcal/mol  (loss of methane)